[R]COC(=O)OC with methanol (addition): calculated barriers for 8 substituents R (gas phase, electronic energies; relative to separate molecules; lowest routes found; ±0.6 kcal/mol)

R = chloro: CO.COC(=O)OCCl → COC(O)(OC)OCCl

barrier, reaction energy (kcal/mol)
R = H, 41, +3
R = isopropyl, 41, +3
R = fluoro, 41, +1
R = trifluoromethoxy, 41, +4
R = methoxymethyl, 42, +4
R = chloro, 42, +1
R = carboxymethyl, 42, +2
R = dimethylphosphino, 42, +4